Computed reactions, easiest found (gas phase, electronic energies; reactants and products apart; closed-shell steps only)

**C=C(O)C1(O)[SiH2]CC=C1F**

| product | barrier (kJ/mol) | reaction energy (kJ/mol) | kind |
|---|---|---|---|
| CC1(O)[SiH2]CC=C(F)C1=O | 238 ± 3 | -58 ± 3 |  |
| CC(=O)C1(O)[SiH2]CC=C1F | 240 ± 3 | -56 ± 3 | [1,3] hydrogen shift |
| C#CO.OC1=C(F)CC[SiH2]1 | 307 ± 3 | 195 ± 3 |  |
| C#CC1(O)[SiH2]CC=C1F.O | 351 ± 3 | 141 ± 3 | loss of water |

**CC(C)=C(OCS)C(=N)C=N**

| product | barrier (kJ/mol) | reaction energy (kJ/mol) | kind |
|---|---|---|---|
| C=S.CC(C)C(=O)C(=N)C=N | 167 ± 3 | 42 ± 3 |  |
| C=C(C)/C(OCS)=C(\N)C=N | 184 ± 3 | 9 ± 3 | [1,5] hydrogen shift |
| C=C(C)C1(OCS)NCC1=N | 288 ± 9 | 57 ± 3 |  |
| CC(C)=C1OCSNCC1=N | 293 ± 9 | -11 ± 3 |  |
| C#N.CC(C)=C(C=N)OCS | 449 ± 9 | 53 ± 3 | loss of hydrogen cyanide |

**CN1C=CC=C=CO1**

| product | barrier (kJ/mol) | reaction energy (kJ/mol) | kind |
|---|---|---|---|
| C/N=C/C1C=C1C=O | 36 ± 2 | -141 ± 2 | [3,3] sigmatropic shift |
| CN1OC=C2C=CC21 | 130 ± 2 | -7 ± 2 | ring closure (ring of 4) |

**CS/C(F)=C\O**

| product | barrier (kJ/mol) | reaction energy (kJ/mol) | kind |
|---|---|---|---|
| C.O=CC(F)=S | 263 ± 2 | 34 ± 2 | loss of methane |
| CSC(F)C=O | 293 ± 2 | -24 ± 2 |  |
| C=S.O/C=C/F | 326 ± 9 | 135 ± 2 |  |

**C=C[C@@H]1C[C@@H]1c1ccc(C)cc1**

| product | barrier (kJ/mol) | reaction energy (kJ/mol) | kind |
|---|---|---|---|
| C=CC(=C)Cc1ccc(C)cc1 | 283 ± 9 | -39 ± 2 |  |
| C=C/C(C)=C\c1ccc(C)cc1 | 312 ± 9 | -50 ± 2 |  |

**Cc1oc(=O)sc1O.Clc1ncno1**

| product | barrier (kJ/mol) | reaction energy (kJ/mol) | kind |
|---|---|---|---|
| C[C@@]1([C@]2(Cl)NC=NO2)OC(=O)SC1=O | 94 ± 4 | -97 ± 4 | addition |
| Cc1oc(=O)sc1OC1(Cl)NC=NO1 | 146 ± 4 | -5 ± 4 | addition |
| C[C@@]1(N2C=NO[C@H]2Cl)OC(=O)SC1=O | 178 ± 4 | -57 ± 4 | addition |
| C=C1OC(=O)S[C@@]1(O)[C@@H]1N=C(Cl)ON1 | 191 ± 4 | 24 ± 4 | addition |